Calculated barriers (gas phase, electronic energies; from a machine-learned potential, ±2 kJ/mol)

C[C@H:1]1[CH2:2]N=C=[CH:3][C@H:4]1N>>C(N=[CH2:2])#[CH:3].C/[CH:1]=[CH:4]\N
broken C1-C2, C3-C4
barrier 166 kJ/mol

C[C@@H]1CN=C=[CH:1][C@@H:2]1[NH2:3]>>CC(CN=C=[CH2:1])[CH:2]=[NH:3]
broken C1-C2, N3-H4; formed C1-H4
barrier 195 kJ/mol

C[C@@H:1]1[C@H](N)C=C=[N:3][CH2:2]1>>C[C:1](C(N)C=C=[NH:3])=[CH2:2]
broken C1-H4, C2-N3; formed N3-H4
barrier 226 kJ/mol